Addition, calculated (gas phase, no zero-point energy; relative to separate molecules)

reaction energy, barrier in kcal/mol
- CC(N)(F)C=N.CN1NC1N → CN1[C@H](N)N1[C@@H](N)[C@](C)(N)F: -17 ± 1, 52 ± 1
- C=C1NC(C)N1.FC1CN=NC1 → C[C@@H]1N[C@H](CN2C[C@H](F)C=N2)N1: -14 ± 1, 52 ± 1
- C=C(O)C1=CC1.CCN(C)C → CC(CC(O)=C1CC1)N(C)C: -31 ± 1, 37 ± 2
- C/C(O)=C(\N)O.C=C1[C@H](C)[C@H]1Cl → C/C(O)=C(/O)NC[C@@H]1[C@H](C)[C@H]1Cl: -28 ± 1, 46 ± 1
- NC1NOC1=O.O=C(F)N1OO1 → N[C@H]1C(=O)ON1[C@@](O)(F)N1OO1: -15 ± 1, 28 ± 1
- C#CC(C)NC.SC1NC=CO1 → C#C[C@H](C)N(C)[C@@H]1CO[C@@H](S)N1: -17 ± 1, 55 ± 1
- C1=C2SC2CC1.S/C=C\CS → S/C=C\CS[C@]12CCC[C@H]1S2: -62 ± 1, 31 ± 1
- C[Si]1(N=O)CC1.NNC1CCO1 → C[Si]1(N(O)NNC2CCO2)CC1: -19 ± 2, 27 ± 2